Calculated reaction path (gas phase, no zero-point energy; ±0.6 kcal/mol)

CCC1=CNCN(O)C1 → CCC1=CNCN=C1.O (loss of water)

21
reactant, positions in Å
C 0.99 -0.24 -2.62
C -0.29 0.32 -1.99
C -0.40 0.03 -0.52
C -1.38 -0.72 -0.01
N -1.61 -0.87 1.37
C -0.78 -0.02 2.18
N 0.60 -0.03 1.70
O 1.33 0.84 2.59
C 0.64 0.63 0.40
H 0.99 -0.06 -3.70
H 1.07 -1.31 -2.45
H 1.88 0.24 -2.21
H -0.33 1.40 -2.15
H -1.16 -0.11 -2.49
H -2.10 -1.21 -0.66
H -1.58 -1.84 1.66
H -0.79 -0.37 3.21
H -1.18 1.00 2.15
H 2.00 0.26 2.95
H 1.64 0.48 -0.02
H 0.48 1.71 0.52

21
transition state, 57.6 kcal/mol above the reactant
C 0.89 0.15 -2.65
C -0.37 0.45 -1.84
C -0.37 -0.15 -0.47
C -1.33 -0.99 -0.03
N -1.39 -1.33 1.31
C -0.66 -0.44 2.18
N 0.74 -0.40 1.74
O 1.08 1.61 2.19
C 0.80 0.05 0.43
H 0.81 0.55 -3.66
H 1.05 -0.93 -2.73
H 1.78 0.59 -2.19
H -0.49 1.54 -1.76
H -1.24 0.08 -2.37
H -2.10 -1.39 -0.68
H -1.41 -2.31 1.55
H -0.70 -0.79 3.21
H -1.09 0.56 2.09
H 1.25 2.28 2.88
H 1.75 -0.22 -0.03
H 0.95 1.20 0.75

21
product, -35.3 kcal/mol relative to the reactant
C 0.76 -0.34 -2.91
C -0.48 0.28 -2.28
C -0.54 0.10 -0.78
C -1.28 -0.88 -0.19
N -1.35 -0.96 1.16
C -0.87 0.21 1.88
N 0.41 0.69 1.37
O 1.66 0.68 3.92
C 0.45 0.71 0.09
H 0.75 -0.20 -3.99
H 0.79 -1.41 -2.71
H 1.67 0.10 -2.52
H -0.52 1.35 -2.52
H -1.38 -0.16 -2.71
H -1.80 -1.63 -0.76
H -1.36 -1.85 1.61
H -0.78 -0.03 2.94
H -1.60 1.01 1.75
H 2.61 0.58 3.97
H 1.35 1.11 -0.37
H 1.47 0.78 2.98

Bond lengths, start to saddle to product (Å; atoms in order): N7–O8 1.44, 2.10, 2.84; C9–H21 1.10, 1.21, 3.07; O8–H21 2.40, 1.50, 0.97